[R]C1CNC1=O: computed barriers for 28 substituents R (gas phase, no zero-point energy; closed-shell steps only; lowest routes found; from a machine-learned potential)

R = methoxymethyl: COCC1CNC1=O → COCCCN=C=O

| R | barrier (kcal/mol) | reaction energy (kcal/mol) |
|---|---|---|
| dimethylphosphino | 92.2 ± 0.6 | -5.4 ± 0.6 |
| methylthio | 92.4 ± 0.5 | -7.1 ± 0.5 |
| isopropenyl | 94.0 ± 0.6 | -8.3 ± 0.6 |
| 4-aminophenyl | 94.1 ± 0.8 | -9.1 ± 0.8 |
| propynyl | 94.6 ± 0.6 | -10.3 ± 0.6 |
| tert-butyl | 95.2 ± 0.6 | -5.3 ± 0.6 |
| 4-fluorophenyl | 95.4 ± 0.9 | -8.8 ± 0.8 |
| isopropyl | 95.5 ± 0.6 | -6.8 ± 0.6 |
| cyclopropyl | 96.2 ± 0.6 | -7.6 ± 0.6 |
| oxiranyl | 96.3 ± 0.6 | -8.2 ± 0.6 |
| vinyl | 96.3 ± 0.5 | -8.7 ± 0.5 |
| 4-cyanophenyl | 96.4 ± 0.9 | -7.8 ± 0.9 |
| ethyl | 96.4 ± 0.5 | -7.3 ± 0.5 |
| 4-pyridyl | 96.5 ± 0.8 | -7.8 ± 0.8 |
| 2-thienyl | 96.8 ± 0.7 | -7.8 ± 0.7 |
| silyl | 97.0 ± 0.5 | -7.0 ± 0.4 |
| bromo | 97.0 ± 0.4 | -10.9 ± 0.4 |
| fluoromethyl | 97.2 ± 0.5 | -8.6 ± 0.5 |
| 2-furyl | 97.4 ± 0.7 | -9.2 ± 0.7 |
| cyano | 97.6 ± 0.5 | -10.0 ± 0.5 |
| acetoxy | 97.7 ± 0.6 | -11.1 ± 0.6 |
| aminomethyl | 97.7 ± 0.5 | -5.8 ± 0.5 |
| H | 97.9 ± 0.4 | -9.3 ± 0.4 |
| methoxymethyl | 99.4 ± 0.6 | -8.2 ± 0.6 |
| difluoromethyl | 100.2 ± 0.6 | -8.7 ± 0.6 |
| 2-hydroxyethyl | 100.2 ± 0.6 | -3.9 ± 0.6 |
| carboxymethyl | 101.4 ± 0.6 | -8.8 ± 0.6 |
| hydroxymethyl | 102.2 ± 0.5 | -6.0 ± 0.5 |